Calculated reactions, lowest barriers found (electronic energies, gas phase; products in contact; machine-learned potential, ±2 kJ/mol)

reactant: CC(=O)OCC(=N)[O-]
product: CC1([O-])NC(=O)CO1
barrier: 34 kJ/mol
reaction energy: 11 kJ/mol

reactant: CC(=O)OCC(=N)[O-]
product: C=C([O-])OCC(N)=O
barrier: 75 kJ/mol
reaction energy: 18 kJ/mol

reactant: CC(=O)OCC(=N)[O-]
product: CC(=O)[O-].O=C1CN1
barrier: 162 kJ/mol
reaction energy: 64 kJ/mol

reactant: CC(=O)OCC(=N)[O-]
product: CC(=O)O/C=C(/N)[O-]
barrier: 223 kJ/mol
reaction energy: 69 kJ/mol